Calculated barriers (gas phase, electronic energies; ±3 kJ/mol)

**C/C=N/N=C(/N)C(C)=N**

| product | barrier (kJ/mol) | kind |
|---|---|---|
| C/C=N/NC(=N)C(C)=N | 197 | [1,3] hydrogen shift |
| C=CN/N=C(/N)C(C)=N | 291 | [1,3] hydrogen shift |